Isomers by computed energy, kcal/mol (gas phase, no zero-point energy; best shapes found; ±0.7 kcal/mol)

| isomer | energy |
|---|---|
| C=NC(C)(/C=C/C)CN | 0.0 |
| C=N[C@]1(C)CN[C@H]1CC | 6.5 |
| C=C[C@H]1N(C)[C@@]1(C)CN | 14.0 |
| C=C[C@H]1N(C)[C@]1(C)CN | 15.0 |
| C[C@H]1CN2[C@H]1[C@@]2(C)CN | 17.9 |

| isomer | energy |
|---|---|
| CSN[C@H]1CO[C@@](C)(F)C1=S | 0.0 |
| C=C(F)C(=S)C(CO)NSC | 17.1 |
| C=C(F)[C@H]1SOC[C@H]1NSC | 25.0 |
| CSNC(C=[OH+])/C([S-])=C(\C)F | 63.7 |

| isomer | energy |
|---|---|
| C=N/N=C(\CN)C(=C)CC | 0.0 |
| C=N/N=C(/CN)C(=C)CC | 1.4 |
| C=C(CC)C1(CN)CN=N1 | 10.7 |

| isomer | energy |
|---|---|
| CC(C)SC/C=N/O | 0.0 |
| CC(C)SC/C=[NH+]/[O-] | 13.1 |
| CC(C)SCCN=O | 18.4 |

| isomer | energy |
|---|---|
| C=CO[Si@](C)(F)C[C@H](C)Cl | 0.0 |
| C[C@H](Cl)C[Si@@](C)(F)CC=O | 15.7 |
| C[C@H](Cl)C[Si@@](C)(F)/C=C\O | 22.1 |

| isomer | energy |
|---|---|
| C/N=C1\CC(C)C(=O)O1 | 0.0 |
| CC1=NOC(=O)C(C)C1 | 27.5 |
| C=C1CC(C)C(=O)ON1 | 39.9 |
| CC1=NOC(O)=C(C)C1 | 44.6 |
| CC(=C=O)C/C(C)=N\O | 55.1 |
| C/C(=C/C(C)C=O)N=O | 68.7 |

| isomer | energy |
|---|---|
| C=C1OCC[C@]1(O)[C@H](C)Cl | 0.0 |
| C[C@H](Cl)[C@@]12CCO[C@]1(C)O2 | 3.2 |
| C=C(OCC)C(=O)C(C)Cl | 6.1 |

| isomer | energy |
|---|---|
| C/C=C(/C=S)C1=CC1=O | 0.0 |
| C/C=C1\C(=S)C12CC2=O | 32.2 |
| CC1OC2=C(C2)C1=C=S | 45.8 |

| isomer | energy |
|---|---|
| COC(=O)C[C@H]1CS[C@@H](C)C1 | 0.0 |
| COC(=O)/C=C/CSC(C)C | 17.9 |
| C=C(CC(=O)OC)CC(C)S | 18.4 |
| C/C=C/C(CS)CC(=O)OC | 18.6 |
| CO[C@H]1C[C@H]2CS[C@@H](CO1)C2 | 23.4 |

| isomer | energy |
|---|---|
| BCN[C@@]1(OC)N[C@@H](C)CO1 | 0.0 |
| BCN[C@H]1OC[C@H](C)N1OC | 43.2 |
| BC/N=C/OCC(C)NOC | 47.2 |